Easiest reactions found, calculated (electronic energies, gas phase; products apart, ions in contact; closed-shell steps only; machine-learned potential)

CON=C1CNC1

| product | reaction energy (kcal/mol) | barrier (kcal/mol) |
|---|---|---|
| C=[NH+]CC#N.C[O-] | +34.9 ± 2.1 | 57.0 ± 2.1 |
| CONC12CN1C2 | +28.0 ± 0.5 | 81.7 ± 0.5 |
| C.O=NC1=CNC1 | +22.3 ± 0.5 | 82.0 ± 0.5 |